Calculated start, saddle point and product (gas phase, no zero-point energy; ±1.4 kJ/mol)

C=Cc1ccc[oH+]1.O → C=Cc1ccco1.[OH3+] (hydrogen transfer between molecules)

Reactant (Å):
C 1.079 -0.267 2.144
C 1.279 -0.937 0.882
C 0.248 -0.643 0.069
O -0.645 0.184 0.811
C -0.070 0.416 2.079
C -0.171 -0.968 -1.279
C 0.703 -1.147 -2.272
H 1.719 -0.322 3.007
H 2.089 -1.597 0.629
H -0.652 1.020 2.747
H -1.233 -1.117 -1.438
H 0.371 -1.460 -3.250
H 1.764 -0.998 -2.124
O -1.688 2.004 -0.412
H -1.101 1.019 0.272
H -1.634 1.977 -1.372
H -1.561 2.918 -0.138

Transition state (Å), 37 kJ/mol above it:
C 0.786 -0.080 1.894
C 1.024 -0.615 0.591
C -0.182 -0.654 -0.051
O -1.154 -0.147 0.780
C -0.545 0.180 1.975
C -0.638 -1.065 -1.366
C 0.178 -1.516 -2.325
H 1.507 0.063 2.680
H 1.963 -0.962 0.198
H -1.203 0.491 2.766
H -1.707 -1.013 -1.528
H -0.217 -1.835 -3.276
H 1.246 -1.600 -2.177
O -0.335 2.328 -0.042
H -0.601 1.627 0.626
H 0.142 1.881 -0.764
H 0.232 2.997 0.375

Product (Å), at 24 kJ/mol:
C 0.578 -0.038 1.777
C 0.834 -0.619 0.489
C -0.372 -0.697 -0.146
O -1.351 -0.199 0.671
C -0.772 0.185 1.830
C -0.815 -1.156 -1.449
C 0.018 -1.600 -2.395
H 1.277 0.113 2.582
H 1.781 -0.963 0.111
H -1.428 0.551 2.599
H -1.883 -1.126 -1.616
H -0.361 -1.940 -3.345
H 1.087 -1.647 -2.241
O 0.263 2.407 0.347
H 0.250 1.604 1.022
H 0.549 2.085 -0.524
H 0.843 3.124 0.646

Bond lengths, start to saddle to product (Å; atoms in order): O4–H15 1.09, 1.87, 2.44; O14–H15 1.33, 1.00, 1.05